Calculated relative energies of isomers, kcal/mol (gas phase, electronic energies; best shapes found; ±0.6 kcal/mol)

CC(=O)/C=C/SP < C=C(O)/C=C/SP < OC1=CC(SP)C1 < O=C1CC1CSP
0.0, 10.6, 19.8, 28.6

N=C(N=O)N=C=O < O=C=N[NH+]=C=N[O-] < O=NC12NN1C2=O < O=C=C1NN1N=O
0.0, 46.4, 86.2, 89.9

BOC1=C(/C=C\C(=O)S)SC1 < C=C1C(=S)C=C[O+]1[BH2-]C(=O)S < O=C(S)[BH-]1C2C=C3SCC3[O+]12 < O=C(S)[BH2-][O+]1C=CC2=C1CS2 < OC(=S)[BH2-][O+]1C=CC2=C1CS2
0.0, 23.4, 31.8, 43.4, 44.0

NN1CCNNC1 < C=NNCCNN < N[NH+]1[CH-]CNNC1 < NN1C[CH-]N[NH2+]C1
0.0, 11.2, 58.2, 68.0

C/C(N)=C\C(=N)N < CC1(N)CC(N)=N1 < CC1(N)C=C(N)N1 < CC1(N)C=C([NH-])[NH2+]1
0.0, 9.0, 23.3, 48.8

CC1(Br)COP1F < CC1(F)COP1Br < C=C(F)COPBr < CP1OCC1(F)Br
0.0, 11.2, 20.3, 34.6

N=C(O)CCNC(=O)S < NC(=O)CC/N=C(\O)S < NC1(O)CCNC(=S)O1 < NC1(O)CCN=C(S)O1
0.0, 1.1, 3.6, 12.1

CNC/C(=C\N)C(C)CF < CNC[C@H](C=N)[C@H](C)CF < [CH2-][NH+]1CC(C(C)CF)C1N
0.0, 2.9, 61.2

C=C(O)/N=C1/CC(C)C=N1 < C=C=NC1=N[C@H](O)[C@@H](C)C1 < C#C/N=C1/C[C@H](C)[C@@H](O)N1 < C=C=N/C(CCC)=N/C=O < C=C=NC(=N)CC(C)C=O < C=C=N[C@@]1(/N=C\O)C[C@@H]1C
0.0, 15.1, 17.2, 21.1, 22.0, 35.0

CC#CC(C)(Cl)C=O < C=C(C#CC)C(O)Cl < C=C=C=C(C)C(O)Cl < CC#C[C@]1(C)O[C@@H]1Cl
0.0, 3.9, 13.6, 18.1